Substituent effects on [R]NC(C)=O with water (addition), computed (gas phase, no zero-point energy; relative to separate molecules; lowest routes found; ±0.6 kcal/mol)

R = vinyl: C=CNC(C)=O.O → C=CNC(C)(O)O

barrier, kcal/mol
C=CNC(C)=O.O → C=CNC(C)(O)O: 43.6
C=C(C)NC(C)=O.O → C=C(C)NC(C)(O)O: 41.9
CC(=O)NC(N)=O.O → CC(O)(O)NC(N)=O: 46.5
COC(=O)NC(C)=O.O → COC(=O)NC(C)(O)O: 42.3
CC(N)=O.O → CC(N)(O)O: 40.2
CC(=O)NCC#N.O → CC(O)(O)NCC#N: 39.8